Computed barriers and reaction energies (electronic energies, gas phase; reactants and products apart; ±2 kJ/mol)

O=[C:1]1[O:2]CSC[P:3]1F → F[P:3]1CSC[O:2]1.[O+]#[C-:1] (loss of carbon monoxide): broken C1–O2, C1–P3; formed O2–P3; activation energy 172 kJ/mol, ΔE = -64 kJ/mol

O=C1P(F)C[S:3][CH2:2][O:1]1 → O=C1P(F)C[S+:3]([CH2-:2])[O:1]1 ([1,2] shift of a group): broken O1–C2; formed O1–S3; activation energy 182 kJ/mol, ΔE = +144 kJ/mol

O=[C:1]1[O:2][CH2:3][S:4][CH2:5][P:6]1F → F[P:6]=[CH2:5].O=[C:1]=[O:2].[CH2:3]=[S:4] (fragmentation): broken C1–P6, O2–C3, S4–C5; activation energy 220 kJ/mol, ΔE = +75 kJ/mol

O=C1OCS[CH2:1][P:2]1[F:3] → O=C1OCS[CH:1]=[P:2]1.[FH:3] (loss of hydrogen fluoride): broken C1–H4, P2–F3; formed F3–H4; activation energy 267 kJ/mol, ΔE = +119 kJ/mol

CC(F)(Br)[C:2]#[CH:1].CN(C)/[CH:3]=N/[OH:4] → CN(C)[C@H:3](N=[O:4])/[CH:1]=[CH:2]/[C@](C)(F)Br (addition): broken O4–H5; formed C1–C3, C2–H5; activation energy 145 kJ/mol, ΔE = -88 kJ/mol

CC(F)(Br)[C:2]#[CH:1].CN(C)/C=N/[OH:3] → CN(C)/C=N/[O:3]/[CH:1]=[CH:2]/C(C)(F)Br (addition): broken O3–H4; formed C1–O3, C2–H4; activation energy 172 kJ/mol, ΔE = -160 kJ/mol